Computed reactant, transition state and product (gas phase, electronic energies; machine-learned potential, ±0.02 eV)

COC(=C=S)CO → C=C(OC)C(O)=S ([1,3] shift of a group)

Start (Å)
C 0.0 -2.0 0.7
O -0.6 -0.7 0.8
C -0.1 0.2 -0.1
C 1.0 0.0 -0.9
S 2.2 -0.2 -1.9
C -0.8 1.5 -0.0
O -0.2 2.5 -0.8
H -0.5 -2.6 1.5
H 1.1 -1.9 1.0
H -0.1 -2.4 -0.3
H -1.8 1.4 -0.4
H -0.9 1.8 1.0
H 0.7 2.7 -0.4

Saddle point (Å), 2.01 eV above the start
C -0.2 -2.1 0.2
O -0.5 -0.9 1.0
C -0.1 0.2 0.4
C 0.9 0.5 -0.5
S 2.4 0.1 -1.1
C -0.8 1.5 0.5
O 0.3 1.9 -0.9
H -0.6 -2.9 0.8
H 0.8 -2.2 -0.0
H -0.8 -2.0 -0.7
H -1.9 1.4 0.3
H -0.5 2.3 1.1
H 1.0 2.6 -0.7

Product (Å), -1.06 eV from the start
C -0.4 -1.9 -0.1
O -0.2 -0.9 0.9
C -0.2 0.4 0.4
C 1.1 0.8 -0.1
S 2.5 -0.1 -0.1
C -1.2 1.2 0.5
O 1.1 2.0 -0.6
H -0.4 -2.9 0.5
H 0.4 -1.9 -0.8
H -1.3 -1.8 -0.6
H -2.1 0.8 1.0
H -1.1 2.2 0.2
H 2.0 2.2 -0.9

Changing bonds at start, saddle and product (Å; atoms numbered as listed): C6-O7 1.41, 1.81, 2.70; C4-O7 2.78, 1.53, 1.34


C/[N+](=C\CF)C(C)(C)C → C/[NH+]=C\CF.C=C(C)C

Start (Å)
C 0.6 -1.3 0.7
N 0.4 -0.3 -0.0
C 1.6 0.2 -0.9
C 1.7 -2.3 0.7
F 2.4 -2.4 -0.5
H -0.3 -1.6 1.4
H 1.5 -0.3 -1.8
H 2.5 -0.0 -0.4
H 1.5 1.3 -1.0
H 1.4 -3.3 1.0
H 2.4 -1.9 1.5
C -1.2 0.7 -1.5
C -0.8 0.6 -0.0
C -1.9 -0.1 0.8
C -0.5 1.9 0.6
H -1.4 -0.2 -1.9
H -2.2 1.3 -1.5
H -0.5 1.3 -2.1
H -1.7 -0.2 1.8
H -2.8 0.5 0.7
H -2.2 -1.1 0.4
H -1.4 2.5 0.7
H -0.1 1.8 1.7
H 0.3 2.5 0.1

Saddle point (Å), 2.01 eV above the start
C 0.9 -1.7 1.1
N 0.8 -0.7 0.4
C 2.0 -0.2 -0.4
C 2.1 -2.6 1.2
F 2.7 -2.8 -0.0
H 0.0 -2.0 1.7
H 2.0 -0.6 -1.4
H 2.9 -0.4 0.1
H 1.9 0.9 -0.5
H 1.8 -3.6 1.5
H 2.8 -2.3 1.9
C -1.4 0.8 -1.8
C -1.6 1.2 -0.4
C -2.2 0.3 0.5
C -1.1 2.5 0.1
H -1.6 -0.2 -2.0
H -2.1 1.4 -2.4
H -0.4 1.1 -2.1
H -1.3 -0.3 0.8
H -2.6 0.7 1.4
H -2.9 -0.5 0.1
H -2.0 3.1 0.2
H -0.8 2.4 1.1
H -0.4 3.0 -0.6

Product (Å), +0.76 eV from the start
C 0.9 -1.7 1.2
N 0.8 -0.8 0.3
C 1.8 -0.4 -0.7
C 2.0 -2.7 1.5
F 3.0 -2.5 0.6
H -0.0 -1.9 1.8
H 1.7 -0.9 -1.6
H 2.8 -0.5 -0.3
H 1.7 0.7 -0.8
H 1.6 -3.7 1.4
H 2.3 -2.5 2.5
C -1.7 1.0 -1.8
C -1.6 1.2 -0.3
C -2.1 0.3 0.5
C -1.1 2.6 0.1
H -2.0 -0.0 -2.1
H -2.4 1.7 -2.3
H -0.7 1.2 -2.3
H -0.1 -0.3 0.3
H -2.1 0.5 1.6
H -2.5 -0.6 0.2
H -1.8 3.3 -0.3
H -1.1 2.6 1.2
H -0.1 2.8 -0.3

Bond lengths, start to saddle to product (Å; atoms in order): N2-C13 1.52, 3.13, 3.25; C14-H19 1.09, 1.12, 2.09; N2-H19 2.83, 2.14, 1.04


CC1(C)C=CC1(C)O → CC(C)=C/C=C(\C)O (ring opening)

Start (Å)
C 0.3 1.6 -1.1
C 0.1 0.6 0.1
C 1.4 0.6 0.9
C -1.2 0.8 0.9
C -1.7 -0.4 0.5
C -0.5 -0.8 -0.3
C 0.2 -2.0 0.2
O -0.7 -1.0 -1.7
H -0.6 1.7 -1.7
H 1.1 1.2 -1.7
H 0.6 2.6 -0.7
H 1.3 -0.0 1.8
H 1.6 1.6 1.3
H 2.2 0.2 0.4
H -1.5 1.6 1.5
H -2.6 -0.9 0.7
H -0.4 -2.9 -0.0
H 1.2 -2.1 -0.3
H 0.4 -2.0 1.3
H -1.2 -0.3 -2.0

Saddle point (Å), 1.29 eV above the start
C 0.4 1.5 -1.0
C 0.2 0.8 0.4
C 1.5 0.8 1.2
C -1.0 0.6 1.0
C -1.7 -0.3 0.2
C -0.7 -1.0 -0.6
C 0.2 -2.0 -0.0
O -0.9 -1.2 -1.9
H -0.6 1.5 -1.5
H 1.1 1.0 -1.6
H 0.7 2.5 -0.8
H 1.3 0.5 2.2
H 1.9 1.9 1.3
H 2.3 0.2 0.7
H -1.3 0.9 2.0
H -2.8 -0.4 0.1
H -0.2 -3.0 -0.2
H 1.2 -1.9 -0.5
H 0.4 -1.8 1.1
H -1.6 -0.6 -2.2

Product (Å), -0.56 eV from the start
C 1.1 1.1 -0.5
C 0.5 0.9 0.8
C 1.3 1.4 2.0
C -0.7 0.3 1.0
C -1.6 -0.2 -0.1
C -1.2 -1.2 -1.0
C 0.1 -1.9 -1.1
O -2.1 -1.6 -1.9
H 0.4 0.9 -1.4
H 2.0 0.4 -0.7
H 1.5 2.1 -0.6
H 0.8 1.2 2.9
H 1.5 2.5 1.9
H 2.3 0.9 2.0
H -1.1 0.3 2.0
H -2.6 0.1 -0.1
H -0.1 -2.9 -1.1
H 0.6 -1.6 -2.0
H 0.7 -1.7 -0.2
H -3.0 -1.1 -1.8

Bond lengths, start to saddle to product (Å; atoms in order): C2-C6 1.60, 2.20, 3.23